[4+2] cycloaddition: 25 computed examples (gas phase, no zero-point energy; relative to separate molecules; machine-learned potential)

barrier, reaction energy in eV
- C1=CCC=C1.[SiH3]/C=C/CCl → [SiH3][C@@H]1[C@@H](CCl)[C@H]2C=C[C@@H]1C2: 0.67 ± 0.03, -1.22 ± 0.03
- C#C/C=C\CCl.C1=CCC=C1 → C#C[C@@H]1[C@H](CCl)[C@@H]2C=C[C@H]1C2: 0.71 ± 0.03, -1.19 ± 0.03
- C1=CCC=C1.F/C=C\CCl → F[C@@H]1[C@H](CCl)[C@@H]2C=C[C@H]1C2: 0.81 ± 0.03, -1.36 ± 0.03
- C#C/C=C\CCl.C1=CCC=C1 → ClC/C=C\C1=C[C@@H]2C=C[C@H]1C2: 0.90 ± 0.03, -1.41 ± 0.03
- C#C/C=C/CCl.C1=CCC=C1 → ClC/C=C/C1=C[C@@H]2C=C[C@H]1C2: 0.95 ± 0.03, -1.50 ± 0.03
- C=CC(=C)C.FC/C=C/CCl → CC1=CC[C@@H](CF)[C@H](CCl)C1: 0.97 ± 0.03, -2.03 ± 0.03
- C=CC=C.FC(F)(F)O/C=C/CCl → FC(F)(F)O[C@@H]1CC=CC[C@H]1CCl: 0.98 ± 0.04, -2.09 ± 0.04
- C#CCBN=C.C=NC=O → C=NBCC1=COC=NC1: 1.01 ± 0.03, -1.98 ± 0.03
- C1=CCC=C1.O/C=C/CCl → O[C@@H]1[C@@H](CCl)[C@@H]2C=C[C@H]1C2: 1.02 ± 0.03, -1.17 ± 0.03
- C=COC.NC(=O)/C=C\CCl → CO[C@@H]1C[C@@H](CCl)C=C(N)O1: 1.07 ± 0.03, -0.89 ± 0.03
- C=CC(=C)OC.C=CCCl → COC1=CCCC(CCl)C1: 1.08 ± 0.03, -1.98 ± 0.03
- C=C/C=C/OC.S/C=C/CCl → CO[C@@H]1C=CC[C@H](CCl)[C@H]1S: 1.09 ± 0.03, -1.75 ± 0.03
- C=CC(O)N=N.O=C(Br)C#CF → N=N[C@@H](O)[C@H]1CC(F)=C=C(Br)O1: 1.16 ± 0.04, -0.69 ± 0.04
- C=C(C)/C=C/CCl.C=COC → CO[C@@H]1CC(C)=C[C@@H](CCl)C1: 1.27 ± 0.03, -1.79 ± 0.03
- C=CC(=C)OC.F/C=C\CCl → COC1=CC[C@@H](F)[C@@H](CCl)C1: 1.29 ± 0.03, -2.09 ± 0.03
- C=CC(O)N=N.O=C(Br)C#CF → N=N[C@@H](O)[C@H]1COC(Br)=C=C1F: 1.30 ± 0.04, -0.78 ± 0.04
- ClC/C=C/c1ccco1.c1ccoc1 → ClC/C=C/[C@@]12C=C[C@@H](O1)[C@H]1OC=C[C@H]12: 1.34 ± 0.04, 0.25 ± 0.04
- C=CN(C)C.ClC/C=C/c1cccs1 → CN(C)[C@@H]1C[C@@H]2C=CSC2=C[C@@H]1CCl: 1.37 ± 0.04, -0.75 ± 0.04
- C=C(N)/C=C\F.N#CC1=C=C[C]O1 → NC1=CC(F)C(C2=C=C[C]O2)=NC1: 1.39 ± 0.10, -1.29 ± 0.10
- C=CO.ClC/C=C/c1ccncc1 → O[C@@H]1C[C@@H]2C=NC=CC2=C[C@@H]1CCl: 1.47 ± 0.04, -0.58 ± 0.04
- ClC/C=C\Br.Oc1ccccc1 → O[C@]12C=C[C@H](C=C1)[C@@H](Br)[C@H]2CCl: 1.48 ± 0.04, 0.13 ± 0.04
- C=CC(=C)C.NC(=O)/C=C/CCl → C=C(C)[C@@H]1COC(N)=C[C@@H]1CCl: 1.55 ± 0.04, -0.39 ± 0.04
- C#C/C=C/CCl.C#N → ClCC1C=C=CN=C1: 1.58 ± 0.02, 0.27 ± 0.02
- C=CN(C)C.NC(=O)/C=C/CCl → CN(C)[C@@H]1COC(N)=C[C@H]1CCl: 1.69 ± 0.04, -0.36 ± 0.04
- CC#C/C=C/CCl.O=CO → CC1=C=C[C@@H](CCl)O[C@H]1O: 1.79 ± 0.03, 0.82 ± 0.03